Easiest reactions found, calculated (gas phase, no zero-point energy; reactants and products apart; closed-shell steps only)

From CB(O)N1CC1.CCCC(O)O
1. CB(OCC(O)O)N1CC1.CC; activation energy 102.3 ± 0.9 kcal/mol; ΔE 12.0 ± 0.8 kcal/mol

From C[C@H]1S/C(=C(\F)CP)[C@@H]1N
1. C[C@H]1SC(=C=CP)[C@@H]1N.F; activation energy 74.9 ± 0.7 kcal/mol; ΔE 24.6 ± 0.7 kcal/mol  (loss of hydrogen fluoride)

From C=C([SiH3])C=S.CN1CO1
1. CN1OC1C/C([SiH3])=C\S; activation energy 43.0 ± 0.6 kcal/mol; ΔE -27.4 ± 0.6 kcal/mol  (addition)
2. [SiH3]/C(=C/S)CCN1CO1; activation energy 46.0 ± 0.6 kcal/mol; ΔE -22.1 ± 0.6 kcal/mol  (addition)
3. C/C([SiH3])=C\SCN1CO1; activation energy 50.6 ± 2.1 kcal/mol; ΔE -19.4 ± 0.6 kcal/mol  (addition)

From C/C=C\C1=NC1SC
1. C/C=C\C#N.[CH]SC; activation energy 40.9 ± 0.6 kcal/mol; ΔE 34.1 ± 0.6 kcal/mol  (retro-[2+1] cycloaddition)
2. CSC(C)/C=C1C=N\1; activation energy 51.5 ± 0.6 kcal/mol; ΔE 17.4 ± 0.6 kcal/mol  ([1,5] shift of a group)
3. C/C=C\C1C=N1.C=S; activation energy 54.9 ± 0.6 kcal/mol; ΔE 35.8 ± 0.6 kcal/mol

From COC1C(N)=CN=C1C
1. COC1=C(N)C=NC1C; activation energy 32.3 ± 0.6 kcal/mol; ΔE -4.1 ± 0.6 kcal/mol  ([1,5] hydrogen shift)
2. COC1=C(C)N=CC1N; activation energy 33.5 ± 0.7 kcal/mol; ΔE 3.2 ± 0.6 kcal/mol  ([1,5] hydrogen shift)
3. COC1(C)C=C(N)C=N1; activation energy 49.9 ± 0.7 kcal/mol; ΔE -5.7 ± 0.6 kcal/mol  ([1,5] shift of a group)
4. C[C]/N=C\C(N)=C\OC; activation energy 50.6 ± 0.7 kcal/mol; ΔE 40.2 ± 0.6 kcal/mol  (ring opening)
5. C=C1N=C[C@H](N)[C@H]1OC; activation energy 69.0 ± 0.7 kcal/mol; ΔE 4.5 ± 0.6 kcal/mol  ([1,5] hydrogen shift)

From CC/C(C)=C(/CS)N=S
1. C/C=C(C)/C(CS)=N\S; activation energy 17.5 ± 2.1 kcal/mol; ΔE -11.6 ± 2.1 kcal/mol  ([1,5] hydrogen shift)
2. CC/C(C)=C1/CSSN1; activation energy 32.3 ± 2.1 kcal/mol; ΔE -25.1 ± 2.1 kcal/mol
3. C=C(CC)/C(CS)=N/S; activation energy 32.8 ± 2.1 kcal/mol; ΔE -12.8 ± 2.1 kcal/mol
4. CCC(C)C1=NSSC1; activation energy 52.4 ± 2.1 kcal/mol; ΔE -35.4 ± 2.1 kcal/mol

From CNC1=C(Br)CC1(F)Br
1. C=C(Br)/C(NC)=C(/F)Br; activation energy 41.2 ± 0.7 kcal/mol; ΔE 6.1 ± 0.6 kcal/mol  (ring opening)
2. C=C(Br)/C(NC)=C(\F)Br; activation energy 41.6 ± 0.6 kcal/mol; ΔE 6.0 ± 0.6 kcal/mol  (ring opening)
3. CNC1=C(F)CC1(Br)Br; activation energy 42.8 ± 0.7 kcal/mol; ΔE 4.2 ± 0.6 kcal/mol  ([1,3] shift of a group)
4. Br.CNC1=C(Br)C=C1F; activation energy 67.6 ± 0.7 kcal/mol; ΔE 60.2 ± 0.7 kcal/mol  (loss of hydrogen bromide)
5. CN=C=C(Br)CC(F)Br; activation energy 99.0 ± 0.6 kcal/mol; ΔE 5.3 ± 0.6 kcal/mol

From CC(N)(C=N)NCC(O)=S
1. CC(N)(C=N)NCC(=O)S; activation energy 30.5 ± 0.7 kcal/mol; ΔE -1.4 ± 0.7 kcal/mol  ([1,3] hydrogen shift)
2. CNC(C)(N)C=N.O=C=S; activation energy 80.8 ± 0.7 kcal/mol; ΔE -5.9 ± 0.7 kcal/mol

From CC/N=C(\C)[SiH2]OC
1. CCN/C(C)=[SiH]/OC; activation energy 52.2 ± 0.6 kcal/mol; ΔE 24.5 ± 0.6 kcal/mol  ([1,3] hydrogen shift)
2. C.C=NC(=C)[SiH2]OC; activation energy 78.5 ± 0.6 kcal/mol; ΔE 20.3 ± 0.6 kcal/mol  (loss of methane)

From COC1=CCCCSO1
1. CC1CCCSOC1=O; activation energy 70.8 ± 0.6 kcal/mol; ΔE -32.8 ± 0.6 kcal/mol  ([1,3] shift of a group)

From C1=NC2=C(C1)S2.CN1CC(F)=N1
1. CN1C=C(F)N1[C@]12CC=N[C@H]1S2; activation energy 16.0 ± 0.9 kcal/mol; ΔE -68.8 ± 0.9 kcal/mol  (addition)

From Cn1[nH]c(=O)sc1=O.NC1=CC(F)N1
1. CN1N[C@](O)([C@@H]2C(=N)N[C@@H]2F)SC1=O; activation energy 33.6 ± 1.0 kcal/mol; ΔE -17.9 ± 1.0 kcal/mol  (addition)